Calculated reactions and barriers (gas phase, no zero-point energy; products apart; from a machine-learned potential, ±0.6 kcal/mol)

C[C@@:1]1([C@H](O)F)C(=[S:3])[NH:2]1 → C[C@:1]1([C@H](O)F)C(=[NH:2])[S:3]1 ([1,3] shift of a group): broken C1–N2; formed C1–S3; ΔE -14.4 kcal/mol, barrier 27.1 kcal/mol

C[C@]1([C@@H](F)[OH:1])[NH:2][C:3]1=S → C[C@@]1([NH2:2])[C@@H](F)[O:1][C:3]1=S (rearrangement): broken O1–H4, N2–C3; formed O1–C3, N2–H4; ΔE -14.9 kcal/mol, barrier 44.5 kcal/mol

C[C@]1([C@H:1]([OH:2])[F:3])NC1=S → CC1([CH:1]=[O:2])NC1=S.[FH:3] (loss of hydrogen fluoride): broken C1–F3, O2–H4; formed F3–H4; ΔE 10.0 kcal/mol, barrier 46.7 kcal/mol

C[C@]1([C@@H](F)[OH:1])N[C:2]1=[S:3] → C[C@]12N[C@@:2]1([SH:3])[O:1][C@@H]2F (rearrangement): broken O1–H4; formed O1–C2, S3–H4; ΔE 13.9 kcal/mol, barrier 55.5 kcal/mol

C[C@@]1([C@H](O)F)C(=[S:2])[NH:1]1 → C[C@@]1([C@H](O)F)C([SH:2])=[N:1]1 ([1,3] hydrogen shift): broken N1–H3; formed S2–H3; ΔE 2.6 kcal/mol, barrier 58.0 kcal/mol